Calculated reactions, lowest barriers found (gas phase, no zero-point energy; relative to separate molecules; from a machine-learned potential, ±3 kJ/mol)

{"reactant": "C=C(C=N)CC.C=C(F)CBr", "reactions_kj_mol": [{"product": "C=C(CC)C(N)C/C(F)=C/Br", "reaction_energy": -53, "barrier": 140, "type": "addition"}]}